Calculated relative energies of isomers, kcal/mol (gas phase, no zero-point energy; best shapes found)

COC1COC[NH+]=C(C)O1  0.0
C=C(OC)OC/[NH+]=C(/C)O  0.8 ± 0.7
COC/C=[O+]/CNC(C)=O  15.9 ± 0.7

---

CC(=S)/C(C)=N/O  0.0
CC(=S)/C(C)=[NH+]/[O-]  5.7 ± 0.5
C/C(S)=C(/C)N=O  15.3 ± 0.5
C=C([N-]O)C(C)=[SH+]  55.2 ± 2.1